Calculated reactions and barriers (gas phase, electronic energies; from a machine-learned potential)

C[C@H]1C[C@@:1]2(C)[CH2:2][C@:3]1(C)[NH:4]2 → CC(C[C:1](C)=[NH:4])[C:3](C)=[CH2:2] (rearrangement): broken C1-C2, C3-N4; reaction energy -4 ± 3 kJ/mol, barrier 199 ± 9 kJ/mol

C[C@@H]1[C@]2(C)C[C@:2](C)([CH2:1]1)[NH:3]2 → CC(C1(C)C[C:2](C)=[N:3]1)[CH3:1] (rearrangement): broken C1-C2, N3-H4; formed C1-H4; reaction energy +11 ± 3 kJ/mol, barrier 319 ± 9 kJ/mol

C[C@H]1C[C@@:1]2(C)C[C@:2]1([CH3:3])[NH:4]2 → C[C@H]1C[C@@H:1](C)C/[C:2]1=[N:4]\[CH3:3] (rearrangement): broken C1-N4, C2-C3, N4-H5; formed C1-H5, C3-N4; reaction energy -47 ± 3 kJ/mol, barrier 360 ± 9 kJ/mol